Isomers, calculated energies in kcal/mol (gas phase, electronic energies; best shapes found; from a machine-learned potential, ±0.7 kcal/mol)

C/C(=C/C(=O)Cl)C(O)(O)F < C[C@]1(CC(=O)Cl)O[C@@]1(O)F < CC(=C=C(O)Cl)C(O)(O)F
0, 16, 35

C=C(NC(=O)O)C(C)C < C/C(=N/C(=O)O)C(C)C < CC1N=C(O)OC1(C)C < CC(C)=C(C)N=C(O)O < C=C(C)C(C)N=C(O)O
0, 2, 6, 16, 23

C=CS(=O)(=O)CCC(N)=O < C=CS(=O)(=O)CCC(=N)O < O=C1CCS(=O)(O)=CCN1 < C=CS(=O)(O)=CCC(N)=O < NC12CCS(=O)(=CCO1)O2 < C=CS1(=O)(O)CCC(=O)N1 < C=CS1(=O)=CCC(N)(O)O1
0, 13, 35, 42, 49, 53, 58

CC[C@@](F)(CS)[C@@H](C)O < CC[C@](C)(F)[C@@H](C)OS < CC[C@@](C)(OS)[C@H](C)F
0, 16, 18